Calculated reactions (gas phase, electronic energies; closed-shell steps only; from a machine-learned potential, ±1 kcal/mol)

**COc1cc(CN)on1**

| product | barrier (kcal/mol) | kind |
|---|---|---|
| C=N.COc1ccon1 | 93.9 |  |


**OCCc1cc(Oc2ccccc2)no1**

| product | barrier (kcal/mol) | kind |
|---|---|---|
| O=c1cc(CCO)o[nH]1.c1ccccc#1 | 76.9 |  |


**COc1ccc(-c2cc([SiH3])no2)cc1**

| product | barrier (kcal/mol) | kind |
|---|---|---|
| C=O.[SiH3]c1cc(-c2ccccc2)on1 | 107.5 | loss of formaldehyde |